[R]CF with methoxide (hydrogen transfer between molecules): calculated barriers for 11 substituents R (gas phase, no zero-point energy; relative to the pair in contact; products in contact; lowest routes found; machine-learned potential)

R = isopropenyl: C=C(C)CF.C[O-] → CO.[CH2-]/C(C)=C\F

| R | barrier (kcal/mol) | reaction energy (kcal/mol) |
|---|---|---|
| 2-furyl | 9.9 ± 0.6 | 7.6 ± 0.6 |
| dimethylphosphino | 7.2 ± 0.5 | 5.9 ± 0.5 |
| 2-thienyl | 11.3 ± 0.6 | 7.9 ± 0.6 |
| chloro | 3.9 ± 0.3 | 2.8 ± 0.4 |
| 4-chlorophenyl | 9.3 ± 0.8 | 4.5 ± 0.8 |
| 4-methoxyphenyl | 9.8 ± 0.8 | 7.2 ± 0.8 |
| 4-fluorophenyl | 9.3 ± 0.8 | 6.5 ± 0.8 |
| ethynyl | 2.7 ± 0.4 | -0.1 ± 0.4 |
| isopropenyl | 8.6 ± 0.5 | 7.2 ± 0.5 |
| acetyl | 2.6 ± 0.5 | -6.4 ± 0.5 |
| phenyl | 7.6 ± 0.7 | 4.0 ± 0.7 |